Lowest calculated barriers found (gas phase, no zero-point energy; products apart; closed-shell steps only; ±0.03 eV)

Reactant: C/C=C(\N)C(C)(S)CC
Product: CCC(=N)C(C)(S)CC
Reaction energy: -0.18 eV
Barrier: 2.95 eV

Reactant: C/C=C(\N)C(C)(S)CC
Product: C/C=C(C)\C(N)=C\C.S
Reaction energy: 0.80 eV
Barrier: 3.02 eV

Reactant: C/C=C(\N)C(C)(S)CC
Product: C/C=C(\N)[C@@H](C)[C@H](C)S
Reaction energy: -0.03 eV
Barrier: 3.59 eV